Computed reactions and their energies (gas phase, electronic energies; reactants and products apart; closed-shell steps only; from a machine-learned potential, ±3 kJ/mol)

reactant: CC[C@@]1(P)[C@H](C)[C@@H]1S
product: CCC(P)(C=S)CC
reaction energy: -25 kJ/mol

reactant: CC[C@@]1(P)[C@H](C)[C@@H]1S
product: CCC(=P)C(C)CS
reaction energy: -30 kJ/mol

* * *

reactant: C=N/C(O)=C(/CCC)C(=C)C
product: CCCC1=C(C)CCN=C1O
reaction energy: -146 kJ/mol

reactant: C=N/C(O)=C(/CCC)C(=C)C
product: C=NC(=O)C(=C)C(=C)C.CC
reaction energy: 40 kJ/mol

* * *

reactant: O=C(O)C[C@@H]1CC[C@@H](CCl)C1
product: O=C(O)C[C@H]1CC[C@H](Cl)CC1
reaction energy: -33 kJ/mol

reactant: O=C(O)C[C@@H]1CC[C@@H](CCl)C1
product: C[C@@H]1CC[C@@H](CCl)C1.O=C=O
reaction energy: -19 kJ/mol

reactant: O=C(O)C[C@@H]1CC[C@@H](CCl)C1
product: O.O=C=C[C@@H]1CC[C@@H](CCl)C1
reaction energy: 160 kJ/mol

reactant: O=C(O)C[C@@H]1CC[C@@H](CCl)C1
product: CC(CC/C=C/Cl)CC(=O)O
reaction energy: 71 kJ/mol

* * *

reactant: C=C/N=C/NC.NC([SiH3])CO
product: CNC/N=C/C[SiH2]C(N)CO
reaction energy: -83 kJ/mol

reactant: C=C/N=C/NC.NC([SiH3])CO
product: CN/C=N/CCNC([SiH3])CO
reaction energy: -62 kJ/mol

* * *

reactant: C=NCCC(N)NC
product: CNCCC(=N)NC
reaction energy: -61 kJ/mol

reactant: C=NCCC(N)NC
product: CNC1CCNCN1
reaction energy: -51 kJ/mol

reactant: C=NCCC(N)NC
product: C=NCCC=N.CN
reaction energy: 74 kJ/mol

reactant: C=NCCC(N)NC
product: C=NCC/C=N/C.N
reaction energy: 43 kJ/mol

reactant: C=NCCC(N)NC
product: C=NCC/C=N\C.N
reaction energy: 62 kJ/mol

* * *

reactant: C/C=C(\C)C(C)(N)CF
product: C=C(CF)/C(C)=C/C.N
reaction energy: 61 kJ/mol

reactant: C/C=C(\C)C(C)(N)CF
product: C[C@@H]1C[C@@H]1[C@@](C)(N)CF
reaction energy: 36 kJ/mol

reactant: C/C=C(\C)C(C)(N)CF
product: C/C=C\C.CC(=N)CF
reaction energy: 75 kJ/mol

reactant: C/C=C(\C)C(C)(N)CF
product: C/C=C(\C)C(C)=N.CF
reaction energy: 63 kJ/mol